Calculated reactions, lowest barriers found (gas phase, electronic energies; relative to separate molecules)

reaction, barrier, reaction energy (eV)
C=C=C=C(C)O[C]C1=CC1>>C=C(C#CC)C(=O)C1=CC1  0.57 ± 0.02  -3.13 ± 0.02
C=C=C=C(C)O[C]C1=CC1>>C[C-]1C#CC[C@]23C[C@H]2C3=[O+]1  2.60 ± 0.03  -0.25 ± 0.09
O/C=C\NO.OCC1(O)C=C1>>O=C[C@H](NO)[C@@H]1C[C@@]1(O)CO  1.13 ± 0.03  -2.29 ± 0.03
O/C=C\NO.OCC1(O)C=C1>>OCC(NO)OC1(CO)C=C1  1.91 ± 0.03  -0.68 ± 0.03
O/C=C\NO.OCC1(O)C=C1>>ONCC(O)OCC1(O)C=C1  2.03 ± 0.03  -0.87 ± 0.03
O/C=C\NO.OCC1(O)C=C1>>OCC1(OC(O)CNO)C=C1  2.22 ± 0.03  -0.95 ± 0.03
C=C(O)P(C)Cl.O=C1OC12CP2>>CP(Cl)[C@](C)(O)P1C[C@]12OC2=O  1.49 ± 0.09  -1.06 ± 0.04